Calculated start, saddle point and product (gas phase, no zero-point energy; machine-learned potential, ±0.7 kcal/mol)

CSC1(N2CC2C)CC1 → C=CCNC1(SC)CC1

22
reactant, positions in Å
C 0.99 -2.10 1.90
S 0.38 -0.47 2.38
C -0.39 0.01 0.86
N 0.56 0.13 -0.22
C 1.14 1.46 -0.42
C 0.19 0.89 -1.41
C 0.66 0.33 -2.72
C -1.75 -0.53 0.55
C -1.59 0.90 1.02
H 1.65 -2.01 1.05
H 0.16 -2.76 1.66
H 1.53 -2.50 2.75
H 2.20 1.48 -0.64
H 0.77 2.25 0.22
H -0.80 1.33 -1.43
H 0.68 1.10 -3.49
H -0.01 -0.47 -3.06
H 1.66 -0.09 -2.61
H -2.19 -1.24 1.23
H -1.99 -0.67 -0.49
H -1.89 1.14 2.03
H -1.74 1.69 0.30

22
transition state, 62.3 kcal/mol above the reactant
C 1.10 -2.02 1.48
S 0.33 -0.55 2.17
C -0.71 -0.12 0.78
N -0.09 0.26 -0.44
C 0.95 1.32 -0.30
C 0.74 1.73 -1.71
C 1.16 0.71 -2.58
C -2.01 -0.85 0.62
C -2.01 0.56 1.14
H 1.64 -1.78 0.57
H 0.35 -2.78 1.28
H 1.80 -2.40 2.22
H 1.95 0.94 -0.09
H 0.66 2.04 0.45
H -0.03 2.45 -1.95
H 0.84 0.71 -3.61
H 0.50 -0.09 -1.78
H 2.17 0.33 -2.41
H -2.22 -1.64 1.33
H -2.34 -1.00 -0.39
H -2.21 0.71 2.19
H -2.33 1.34 0.48

22
product, -9.5 kcal/mol relative to the reactant
C 0.99 -2.26 1.24
S 0.50 -0.71 2.01
C -0.77 -0.22 0.83
N -0.41 0.12 -0.50
C 0.56 1.21 -0.62
C 0.78 1.54 -2.06
C 1.97 1.50 -2.65
C -2.13 -0.84 0.99
C -1.89 0.58 1.43
H 1.42 -2.09 0.25
H 0.14 -2.94 1.17
H 1.76 -2.71 1.88
H 1.51 0.98 -0.13
H 0.13 2.07 -0.10
H -0.10 1.80 -2.63
H 2.09 1.74 -3.70
H -0.07 -0.70 -1.00
H 2.86 1.23 -2.10
H -2.25 -1.59 1.76
H -2.69 -0.99 0.08
H -1.87 0.78 2.49
H -2.29 1.36 0.80

Changing bonds at start, saddle and product (Å; atoms numbered as listed): N4–C6 1.46, 2.11, 2.41; C7–H17 1.09, 1.31, 3.42; N4–H17 2.96, 1.51, 1.01


CNNC(CNF)C(C)=N → CNNC(C=N)C(C)=N.F (loss of hydrogen fluoride)

23
reactant, positions in Å
C -1.76 -0.43 -2.43
N -0.47 -0.14 -1.83
N -0.62 -0.07 -0.41
C 0.65 -0.33 0.25
C 1.73 0.71 -0.02
N 1.21 2.05 0.24
F 0.69 2.53 -1.02
C 0.41 -0.53 1.74
C -0.82 -1.29 2.13
N 1.28 -0.10 2.56
H -1.65 -0.40 -3.51
H -2.08 -1.42 -2.14
H -2.54 0.28 -2.14
H -0.13 0.75 -2.17
H -0.94 0.86 -0.14
H 1.00 -1.29 -0.14
H 2.56 0.56 0.67
H 2.09 0.64 -1.05
H 2.00 2.68 0.35
H -0.81 -1.53 3.19
H -0.90 -2.21 1.54
H -1.71 -0.71 1.90
H 1.02 -0.34 3.52

23
transition state, 44.1 kcal/mol above the reactant
C -1.98 0.08 -2.29
N -0.64 0.12 -1.72
N -0.73 0.08 -0.30
C 0.53 -0.40 0.26
C 1.70 0.54 0.04
N 1.40 1.85 0.21
F 1.65 2.19 -1.69
C 0.31 -0.61 1.75
C -0.55 -1.79 2.12
N 0.82 0.22 2.56
H -1.90 0.19 -3.37
H -2.43 -0.88 -2.06
H -2.64 0.87 -1.90
H -0.18 0.99 -2.00
H -0.90 1.01 0.07
H 0.74 -1.36 -0.21
H 2.69 0.20 0.31
H 1.77 0.86 -1.16
H 2.24 2.41 0.34
H -0.78 -1.80 3.18
H -0.03 -2.71 1.87
H -1.47 -1.77 1.54
H 0.57 -0.00 3.52

23
product, -50.9 kcal/mol relative to the reactant
C -1.55 -0.34 -2.43
N -0.27 -0.16 -1.76
N -0.50 0.02 -0.36
C 0.65 -0.37 0.41
C 1.85 0.54 0.36
N 1.81 1.67 -0.23
F -0.16 2.89 -1.36
C 0.25 -0.59 1.86
C -0.80 -1.64 2.10
N 0.82 0.12 2.75
H -1.37 -0.44 -3.50
H -2.01 -1.26 -2.06
H -2.24 0.49 -2.26
H 0.15 0.69 -2.13
H -0.75 0.99 -0.17
H 0.97 -1.34 0.00
H 2.75 0.18 0.84
H 0.59 2.48 -0.93
H 2.71 2.16 -0.16
H -1.08 -1.67 3.15
H -0.41 -2.61 1.81
H -1.67 -1.44 1.48
H 0.46 -0.11 3.68

Changing bonds at start, saddle and product (Å; atoms numbered as listed): C5–H18 1.09, 1.24, 2.64; N6–F7 1.44, 1.94, 2.58; F7–H18 2.35, 1.44, 0.96


CSC=C=CC(=O)/N=C\O → CSC=C=C/C(O)=N/C=O ([1,5] hydrogen shift)

17
reactant, positions in Å
C -1.48 -2.41 2.25
S -2.33 -0.97 1.56
C -1.01 0.19 1.66
C -0.71 0.99 0.67
C -0.44 1.81 -0.31
C 0.59 1.52 -1.33
O 0.80 2.34 -2.23
N 1.25 0.31 -1.17
C 2.16 0.02 -2.04
O 2.54 0.73 -3.08
H -1.11 -2.18 3.25
H -0.67 -2.72 1.61
H -2.22 -3.20 2.31
H -0.48 0.27 2.60
H -0.97 2.75 -0.43
H 2.69 -0.92 -1.95
H 1.99 1.55 -3.05

17
transition state, 3.5 kcal/mol above the reactant
C -1.51 -2.36 2.25
S -2.35 -0.92 1.56
C -1.03 0.23 1.67
C -0.70 1.00 0.66
C -0.39 1.77 -0.35
C 0.65 1.40 -1.31
O 0.88 2.22 -2.26
N 1.30 0.23 -1.15
C 2.22 -0.02 -2.09
O 2.51 0.74 -3.06
H -1.14 -2.14 3.25
H -0.70 -2.67 1.60
H -2.25 -3.15 2.31
H -0.51 0.32 2.62
H -0.88 2.72 -0.52
H 2.77 -0.95 -2.00
H 1.74 1.65 -2.86

17
product, 1.0 kcal/mol relative to the reactant
C -1.51 -2.35 2.25
S -2.35 -0.92 1.56
C -1.03 0.24 1.66
C -0.71 1.00 0.66
C -0.38 1.76 -0.36
C 0.67 1.37 -1.31
O 0.88 2.26 -2.25
N 1.29 0.23 -1.18
C 2.25 -0.06 -2.11
O 2.60 0.64 -3.07
H -1.14 -2.13 3.25
H -0.69 -2.67 1.61
H -2.24 -3.15 2.32
H -0.52 0.33 2.61
H -0.86 2.71 -0.54
H 2.74 -1.03 -1.95
H 1.60 1.87 -2.82

Changing bonds at start, saddle and product (Å; atoms numbered as listed): O10–H17 0.99, 1.21, 1.61; O7–H17 1.64, 1.19, 1.00